Isomers by computed energy, kcal/mol (electronic energies, gas phase; best shapes found; ±0.6 kcal/mol)

| isomer | energy |
|---|---|
| N[C@@]1(Cl)CCOC[C@H]1F | 0 |
| C[C@@H]1OC[C@@H](F)[C@]1(N)Cl | 4 |
| C[C@@H]1[C@@H](O)[C@@H](F)[C@]1(N)Cl | 12 |
| C=C[C@@](N)(Cl)[C@H](F)CO | 14 |
| C[C@H]1N[C@]1(Cl)[C@H](F)CO | 27 |

| isomer | energy |
|---|---|
| CC(C=N)C(O)=C=O | 0 |
| C/C=C(\O)C1=CNO1 | 46 |
| C[C@@H]1C(O)=C2ON[C@H]21 | 87 |